Loss of hydrogen bromide, calculated barrier and reaction energy (gas phase, no zero-point energy; products apart; closed-shell steps only; ±3 kJ/mol)

barrier, reaction energy in kJ/mol
- C/C(O)=C1/CCC1Br → Br.CC(=O)C1=CCC1: 145, 53
- O=C1NC(Br)C=C1Cl → Br.O=C1N=CC=C1Cl: 157, 135
- C[C@H](N)P(C)C[C@@H](O)Br → Br.CC(N)P(C)CC=O: 166, 64
- N=CC/C(=C/CN)CBr → Br.C=C(/C=C\N)CC=N: 187, 52
- C=C(F)C(C=O)C(C)(C)Br → Br.C=C(F)C(C=O)=C(C)C: 197, 69
- C=C(F)C(C=O)C(C)(C)Br → Br.C=C(C)C(C=O)C(=C)F: 202, 89
- C=NSC/N=C(/F)C(=O)Br → Br.C=NS/C=N/C(F)=C=O: 251, 152
- C=C(Br)CC(C)N → Br.C#CCC(C)N: 280, 133
- CCS/C(N)=C(/C)Br → Br.C=C=C(N)SCC: 297, 140
- C[SiH](Br)CC(C)(C)N → Br.C/[SiH]=C/C(C)(C)N: 324, 325